Addition: 25 computed examples (electronic energies, gas phase; relative to separate molecules; closed-shell steps only)

reaction energy, barrier in kcal/mol
C=C(N)C(=O)F.CC(=O)SCCl → CC(O)(CC(=N)C(=O)F)SCCl: -0.9 ± 0.8, 28.3 ± 0.8
C[C@]12C=C[C@H]1C2.NC1NN=CO1 → C[C@@]12C[C@@H]1C[C@H]2[C@@H]1N=N[C@H](N)O1: -34.8 ± 0.8, 26.7 ± 0.8
C=NC(C)S.CCOOC#N → CCOO/C=N/C/N=C(/C)S: -30.2 ± 0.8, 33.4 ± 0.8
C=NCN1[S+]2[CH-]C12F.N=CSC1CC1 → FC12[CH-][S+]1N2/C=N/CNCSC1CC1: -18.8 ± 1.0, 27.6 ± 1.0
COCC(C)P.NSOC(=O)O → COC[C@H](C)PO[C@@H](O)OSN: -6.5 ± 0.8, 60.5 ± 0.8
F/C(Cl)=C1\CN1.O=c1[nH]c(Br)no1 → O[C@]1([C@@](F)(Cl)C2=NC2)NC(Br)=NO1: -1.0 ± 0.9, 32.7 ± 0.9
C/C=C(\F)C=O.NNC#CCl → C/C=C(\F)C(O)C(Cl)=C=NN: -34.5 ± 0.8, 15.6 ± 0.8
CC(=N)C(C)=O.[SiH3]C1CN1 → C/C(O)=C(\C)NC1([SiH3])CN1: -6.8 ± 0.7, 52.8 ± 0.8
CC(F)OC#N.S=C1NCCS1 → CC(F)OC(=N)SC1=NCCS1: -12.5 ± 0.8, 9.1 ± 0.8
C=NCN=C=O.C[SiH2]C(C)P → C=NC/N=C\OPC(C)[SiH2]C: -7.1 ± 0.8, 68.2 ± 2.2
CC1N/C1=C\Cl.CC=C=C=CS → CC=C=C(C=S)[C@]1(CCl)N[C@H]1C: -46.1 ± 0.8, 23.5 ± 0.8
CNSN=S.OC/N=C/Br → CNSNSC(Br)/N=C\O: -34.5 ± 0.7, 23.9 ± 0.7
C=C(N)NCCl.C=CC1(Br)CO1 → N/C(CCCC1(Br)CO1)=N/CCl: -33.6 ± 0.8, 31.6 ± 0.8
C=C=C/N=C/N.ClC1=NCC1Cl → C#C[C@H](/N=C/N)[C@@]1(Cl)NC[C@@H]1Cl: -20.7 ± 0.8, 27.9 ± 0.9
C/C=C(\Cl)N1NS1.CC(F)N1C=N1 → C=C[C@](Cl)([C@H]1NN1[C@@H](C)F)N1NS1: -33.6 ± 0.9, 30.6 ± 1.0
C/N=c1/onc(F)s1.CC(N)C#CBr → C/N=C1/O[N-][C@](F)([NH2+][C@@H](C)C#CBr)S1: 23.1 ± 1.0, 25.4 ± 1.0
C[C@H]1N[C@H]1P.N=C1OCNO1 → C[C@H]1N[C@H]1PN[C@H]1OCNO1: -17.9 ± 0.8, 66.2 ± 0.8
C=C=C(N)OC.COC1CC1=O → C=C[C@](N)(OC)OC1=C[C@H]1OC: -20.3 ± 0.8, 24.2 ± 0.8
CC(O)C#N.FC[C@H]1C[C@H]1S → C[C@@H](O)C(=N)S[C@@H]1C[C@@H]1CF: -11.9 ± 0.8, 49.5 ± 0.8
C/C=C(\Cl)N1NS1.CC(F)N1C=N1 → C=C[C@](Cl)(N1NS1)N1CN1[C@@H](C)F: -28.2 ± 0.9, 30.5 ± 0.9
C=C(N)C(=O)F.CC(=O)SCCl → N/C(CCC(=O)SCCl)=C(/O)F: 2.0 ± 0.8, 61.8 ± 0.8
C=C=C1NC1=O.SC/C=C1/CO1 → C=C=C1N=C1O[C@H](CS)[C@@H]1CO1: -16.1 ± 0.9, 37.4 ± 0.9
C/C(N)=C\C=O.CC(Cl)OC=N → C[C@H](Cl)O/C=N\[C@@H](C=O)[C@H](C)N: -2.5 ± 0.8, 71.9 ± 0.8
C/N=C(/O)ON.NP1C=NC1=O → C/N=C(\ON)OC1(O)N=CP1N: -5.4 ± 0.8, 36.1 ± 0.9
C1CC2(CC2)S1.C=C(Cl)/C=C/C → CC/C=C(/Cl)CC1CSC12CC2: -22.7 ± 0.8, 51.0 ± 2.2